Calculated reaction path (gas phase, no zero-point energy; ±0.6 kcal/mol)

O=C1O[C@H]2C[C@H]2C(=O)C1=O → O=C1O[C@H]2C[C@H]2C1=O.[C-]#[O+] (loss of carbon monoxide)

14
reactant, positions in Å
O 2.856 0.893 -0.452
C 1.741 0.492 -0.337
O 1.495 -0.758 0.122
C 0.190 -1.192 0.426
C -0.701 -0.388 1.286
C -1.027 -0.564 -0.204
C -0.787 0.608 -1.059
O -1.500 0.975 -1.959
C 0.523 1.348 -0.755
O 0.634 2.536 -0.860
H 0.197 -2.264 0.524
H -0.347 0.586 1.597
H -1.345 -0.889 1.989
H -1.856 -1.196 -0.484

14
transition state, 47.5 kcal/mol above the reactant
O 2.427 0.880 -1.016
C 1.467 0.319 -0.612
O 1.471 -0.901 -0.033
C 0.200 -1.322 0.398
C -0.525 -0.431 1.344
C -0.943 -0.495 -0.109
C -0.521 0.577 -1.050
O -0.754 0.611 -2.262
C -0.122 1.848 -0.437
O 0.281 2.895 -0.220
H 0.143 -2.396 0.454
H 0.021 0.442 1.684
H -1.198 -0.861 2.067
H -1.871 -0.977 -0.375

14
product, -8.4 kcal/mol relative to the reactant
O 2.120 0.825 -1.214
C 1.261 0.111 -0.803
O 1.467 -0.883 0.098
C 0.240 -1.512 0.440
C -0.704 -0.659 1.190
C -0.893 -0.880 -0.315
C -0.242 0.127 -1.174
O -0.702 0.815 -2.044
C 0.252 3.012 0.374
O 0.478 4.059 0.024
H 0.343 -2.573 0.592
H -0.351 0.305 1.520
H -1.442 -1.138 1.815
H -1.753 -1.420 -0.673

Changing bonds at start, saddle and product (Å; atoms numbered as listed): C2–C9 1.55, 2.21, 3.29; C7–C9 1.53, 1.47, 3.31; C2–C7 2.63, 2.05, 1.55


COC/[O+]=C(/C)CCl → C[OH+]CO/C(C)=C/Cl ([1,5] hydrogen shift)

18
reactant, positions in Å
C 0.987 0.570 0.284
C 1.944 0.840 1.363
O -0.225 0.815 0.526
C 1.406 0.039 -1.050
Cl 3.132 -0.233 -1.193
H 1.439 1.214 2.246
H 2.688 1.549 0.996
H 2.498 -0.077 1.573
H 1.099 0.755 -1.815
H 0.868 -0.889 -1.239
C -1.342 0.528 -0.510
O -1.427 -0.779 -0.754
C -2.198 -1.532 0.208
H -2.191 0.969 0.005
H -1.046 1.078 -1.398
H -1.714 -1.506 1.182
H -2.231 -2.546 -0.168
H -3.204 -1.120 0.270

18
transition state, 28.0 kcal/mol above the reactant
C 0.905 0.715 0.227
C 1.778 0.709 1.420
O -0.352 1.105 0.473
C 1.247 0.210 -1.013
Cl 2.823 -0.433 -1.258
H 1.294 1.233 2.237
H 2.733 1.168 1.173
H 1.988 -0.320 1.717
H 0.794 0.623 -1.911
H 0.069 -0.613 -0.942
C -1.331 0.744 -0.492
O -1.146 -0.623 -0.857
C -1.616 -1.591 0.135
H -2.295 0.870 -0.017
H -1.233 1.334 -1.399
H -1.148 -1.394 1.094
H -1.334 -2.563 -0.251
H -2.694 -1.496 0.190

18
product, +18.9 kcal/mol relative to the reactant
C 1.045 0.704 0.253
C 1.855 0.838 1.487
O -0.323 0.768 0.567
C 1.475 0.533 -1.002
Cl 3.136 0.448 -1.399
H 1.651 1.802 1.951
H 2.911 0.766 1.258
H 1.585 0.060 2.199
H 0.833 0.506 -1.872
H -0.388 -1.052 -1.180
C -1.220 0.661 -0.425
O -1.288 -0.793 -0.911
C -1.803 -1.750 0.096
H -2.220 0.842 -0.049
H -0.996 1.208 -1.337
H -1.222 -1.647 1.005
H -1.706 -2.730 -0.352
H -2.844 -1.485 0.238

Bond lengths, start to saddle to product (Å; atoms in order): C4–H10 1.09, 1.44, 2.45; H10–O12 2.35, 1.22, 0.97


C=CC(C=O)C(=C)N → C=C[C@@H]1C(=N)C[C@@H]1O

17
reactant, positions in Å
C 1.261 -2.091 0.802
C 0.571 -0.965 0.969
C -0.392 -0.439 -0.059
C -1.766 -0.226 0.556
O -1.943 0.408 1.569
C 0.050 0.885 -0.650
C 0.229 1.027 -1.969
N 0.293 1.880 0.291
H 1.158 -2.684 -0.098
H 1.951 -2.443 1.554
H 0.687 -0.375 1.869
H -0.486 -1.155 -0.874
H -2.620 -0.654 0.006
H 0.100 0.189 -2.635
H 0.541 1.972 -2.391
H -0.317 1.845 1.095
H 0.353 2.807 -0.098

17
transition state, 48.5 kcal/mol above the reactant
C 1.305 -2.212 1.077
C 0.789 -0.986 1.012
C 0.019 -0.503 -0.168
C -1.389 -0.035 0.084
O -1.586 0.784 1.064
C 0.266 0.920 -0.655
C -0.503 1.124 -1.806
N 0.608 1.784 0.284
H 1.188 -2.918 0.266
H 1.867 -2.536 1.941
H 0.929 -0.283 1.821
H 0.033 -1.217 -0.986
H -2.259 -0.442 -0.413
H -0.666 0.308 -2.494
H -0.723 2.127 -2.153
H -0.674 1.332 1.116
H 0.463 2.734 -0.053

17
product, +12.0 kcal/mol relative to the reactant
C 1.136 -2.143 1.335
C 0.632 -0.929 1.118
C 0.143 -0.462 -0.202
C -1.331 0.046 -0.368
O -1.916 0.540 0.812
C 0.561 0.906 -0.722
C -0.818 1.157 -1.319
N 1.605 1.579 -0.490
H 1.215 -2.868 0.537
H 1.482 -2.442 2.313
H 0.578 -0.222 1.938
H 0.337 -1.212 -0.973
H -2.035 -0.670 -0.778
H -0.862 0.860 -2.367
H -1.258 2.145 -1.193
H -1.330 1.192 1.204
H 1.533 2.507 -0.906

Changing bonds at start, saddle and product (Å; atoms numbered as listed): N8–H16 1.01, 1.59, 3.41; C4–C7 3.45, 2.39, 1.55; O5–H16 2.22, 1.07, 0.96